[R]CO with N,N-dimethylvinylamine (addition): computed barriers for 10 substituents R (electronic energies, gas phase; relative to separate molecules; closed-shell steps only; lowest routes found; ±0.7 kcal/mol)

R = formyl: C=CN(C)C.O=CCO → CN(C)CCOCC=O

barrier, reaction energy (kcal/mol)
- cyclopropyl  65.8  -8.8
- H  64.0  -10.0
- carboxymethyl  67.6  -7.4
- carboxy  63.6  -8.4
- acetoxy  66.4  -5.8
- formyl  66.9  -6.0
- methoxy  67.3  -9.5
- isopropyl  64.3  -10.2
- mercapto  64.9  -8.8
- cyano  60.3  -10.4